Lowest calculated barriers found (electronic energies, gas phase; products apart; ±0.03 eV)

Reactions of C=CCO/C=C/NC(C)=O
  C=CCC(C=O)NC(C)=O   barrier 1.27 eV, ΔE = -0.86 eV
  C=CCOC1CN=C(C)O1   barrier 3.17 eV, ΔE = -0.22 eV
  C=CCOC/C=N/C(C)=O   barrier 3.25 eV, ΔE = 0.40 eV
  C=C=O.C=CCO/C=C/N   barrier 3.43 eV, ΔE = 1.82 eV
  C=CCO[C@@H]1C=N[C@@H](C)O1   barrier 3.43 eV, ΔE = 0.26 eV
  C#COCC=C.CC(=N)O   barrier 3.55 eV, ΔE = 2.26 eV
  C=C=C.CC(=O)N/C=C/O   barrier 3.61 eV, ΔE = 1.12 eV
  C.C=CCO/C=C/N=C=O   barrier 3.72 eV, ΔE = 0.67 eV